[R]CC(=O)O with vinyl alcohol (addition): computed barriers for 7 substituents R (gas phase, no zero-point energy; relative to separate molecules; lowest routes found; ±0.5 kcal/mol)

R = dimethylamino: C=CO.CN(C)CC(=O)O → CN(C)CC(=O)OCCO

R,barrier / kcal/mol,reaction energy / kcal/mol
acetyl,41,-14
4-chlorophenyl,44,-12
dimethylamino,44,-9
H,44,-12
ethyl,45,-11
2-furyl,47,-12
cyanomethyl,47,-10